Addition: 4 computed examples (electronic energies, gas phase; relative to separate molecules; from a machine-learned potential, ±0.8 kcal/mol)

(reaction energy; kcal/mol)
BC#C.O/C=C/NO → B/C=C/C(O)/C=N/O: -46.0
C=C=CNN.S=c1nc(Cl)oo1 → C=C(/C=N\N)SC1N=C(Cl)OO1: -28.5
CSC1=CC1O.S=NN1CCS1 → CSC1(SNN2CCS2)C=C1O: -11.1
C=C(CO)CP.CCC1OCP1 → CC[C@H]1OCP1[C@@](C)(CO)CP: -25.7